Loss of methylamine, calculated reaction energy (gas phase, no zero-point energy; reactants and products apart; closed-shell steps only; ±2 kJ/mol)

reaction energy in kJ/mol
CN1NCCS1.CNSCOC>>CN.CN1NCCS1.COC=S  -3
CNP/C=C(\C)CCl>>C/C(C=P)=C/Cl.CN  110
C/C=N/C(C)(C)NC>>C=C(C)/N=C/C.CN  78
CNC(C)COSCCl>>C=CCOSCCl.CN  92
C[C@H](N)[C@@H](P)CN>>CC(N)C=P.CN  102